Calculated reactions, lowest barriers found (electronic energies, gas phase; products apart; closed-shell steps only)

From CC(=O)Nc1ccc(C(=O)O)s1

| product | reaction energy (kJ/mol) | barrier (kJ/mol) |
|---|---|---|
| C/C(O)=N\c1ccc(C(=O)O)s1 | 43 ± 4 | 183 ± 4 |
| C/C([O-])=N/c1ccc(C(=O)O)[sH+]1 | 240 ± 4 | 345 ± 4 |
| C=C=O.N=C1CC=C(C(=O)O)S1 | 216 ± 4 | 351 ± 4 |
| C.O=C=Nc1ccc(C(=O)O)s1 | 73 ± 4 | 355 ± 4 |


From C=C(C)c1ccc(CC#N)s1

| product | reaction energy (kJ/mol) | barrier (kJ/mol) |
|---|---|---|
| CC1=C2SC(CC#N)=CC2C1 | 142 ± 3 | 235 ± 3 |


From C#CCc1ccc(C(C)C)s1

| product | reaction energy (kJ/mol) | barrier (kJ/mol) |
|---|---|---|
| C#C[C@H]1[C@@H]2C=C(C(C)C)S[C@H]12 | 95 ± 3 | 300 ± 9 |


From Nc1ccc(Cl)s1

| product | reaction energy (kJ/mol) | barrier (kJ/mol) |
|---|---|---|
| NC=C=CC(=S)Cl | 163 ± 2 | 305 ± 2 |
| N=C1CC=C(Cl)S1 | 31 ± 2 | 313 ± 2 |
| N=C1C=CC(Cl)S1 | 17 ± 2 | 404 ± 2 |
| N=C=CCC(=S)Cl | 140 ± 2 | 413 ± 2 |


From CS(=O)(=O)c1ccc(CC#N)s1

| product | reaction energy (kJ/mol) | barrier (kJ/mol) |
|---|---|---|
| C=S(=O)(O)c1ccc(CC#N)s1 | 197 ± 4 | 271 ± 4 |
| CS(=O)(=O)c1ccc(C2C=N2)s1 | 164 ± 4 | 318 ± 9 |
| CS12([O-])=C3C=CC(CC#N)(O1)[S+]32 | 318 ± 4 | 340 ± 4 |


From CC(=O)Cc1ccc(Cl)s1

| product | reaction energy (kJ/mol) | barrier (kJ/mol) |
|---|---|---|
| CC1=C[C@H]2SC(Cl)=C[C@H]2O1 | 65 ± 3 | 283 ± 3 |
| C[C@H]1C=C2SC(Cl)=C[C@H]2O1 | 112 ± 3 | 300 ± 3 |
| O=C1CC2(C=CC(Cl)S2)C1 | 90 ± 3 | 303 ± 3 |
| C=C1CC=C(Cl)S1.C=C=O | 191 ± 3 | 312 ± 9 |
| CC(=O)C=C=C/C=C(\S)Cl | 186 ± 3 | 375 ± 3 |